Easiest reactions found, calculated (gas phase, electronic energies; products apart; closed-shell steps only; from a machine-learned potential, ±0.5 kcal/mol)

# CO/C=C/C(C)(C)O
→ C=C(C)/C=C/OC.O: barrier 67 kcal/mol   ΔE 11 kcal/mol
→ C=COC.CC(C)=O: barrier 75 kcal/mol   ΔE 10 kcal/mol
→ COCC1OC1(C)C: barrier 79 kcal/mol   ΔE 13 kcal/mol
→ COC=C=C(C)C.O: barrier 80 kcal/mol   ΔE 27 kcal/mol
→ C.CO/C=C/C(C)=O: barrier 84 kcal/mol   ΔE 3 kcal/mol

# CC(C)(Cl)CC=N
→ CC(C)=CC=N.Cl: barrier 51 kcal/mol   ΔE 16 kcal/mol
→ C=C(C)CC=N.Cl: barrier 53 kcal/mol   ΔE 20 kcal/mol
→ C=C(C)Cl.C=CN: barrier 67 kcal/mol   ΔE 27 kcal/mol
→ CC(CCl)CC=N: barrier 69 kcal/mol   ΔE 3 kcal/mol
→ CC(C)(C=N)CCl: barrier 70 kcal/mol   ΔE 2 kcal/mol
→ CC(C)(Cl)/C=C/N: barrier 90 kcal/mol   ΔE 1 kcal/mol
→ C[C@@]1(Cl)C[C@H](N)C1: barrier 96 kcal/mol   ΔE 7 kcal/mol
→ C#N.CC(C)(C)Cl: barrier 101 kcal/mol   ΔE 6 kcal/mol